Easiest reactions found, calculated (electronic energies, gas phase; reactants and products apart; closed-shell steps only)

From CCC(C)(C)C1(C)CCC1
1. C=CC(C)(C)C(C)(C)CC; Ea = 369 ± 9 kJ/mol   energy change -4 ± 2 kJ/mol
2. C.C/C=C(\C)C1(C)CCC1; Ea = 381 ± 9 kJ/mol   energy change 69 ± 2 kJ/mol  (loss of methane)
3. C=C(C)CC.CC1CCC1; Ea = 460 ± 2 kJ/mol   energy change 89 ± 2 kJ/mol

From F[C@H]1[C@@]2(F)CCCO[C@@]12F
1. F/C=C1\CCCOC1(F)F; Ea = 150 ± 3 kJ/mol   energy change -136 ± 3 kJ/mol
2. C=CC[C@]1(F)[C@H](F)[C@@]1(O)F; Ea = 315 ± 3 kJ/mol   energy change 39 ± 3 kJ/mol
3. F.F[C@H]1C2=CCCO[C@]21F; Ea = 321 ± 3 kJ/mol   energy change 131 ± 3 kJ/mol  (loss of hydrogen fluoride)
4. O=C(F)[C@]1(F)CCC[C@H]1F; Ea = 329 ± 9 kJ/mol   energy change -191 ± 3 kJ/mol
5. F.FC1=C2OCCCC12F; Ea = 337 ± 3 kJ/mol   energy change 170 ± 3 kJ/mol  (loss of hydrogen fluoride)
6. F.FC1=C2CCCOC12F; Ea = 345 ± 3 kJ/mol   energy change 134 ± 3 kJ/mol  (loss of hydrogen fluoride)

From C=C=C(C)SC.Cn1ocnc1=S
1. C#C[C@](C)(SC)[C@@H]1NC(=S)N(C)O1; Ea = 154 ± 4 kJ/mol   energy change -43 ± 4 kJ/mol  (addition)